Isomers, calculated energies in kcal/mol (gas phase, electronic energies; best shapes found)

O=C1SC1C1CCC1  0.0
O=CC(=S)C1CCC1  0.1 ± 0.6
O=C=C(S)C1CCC1  3.6 ± 0.6
O=C[C@@]1(S)[C@@H]2CC[C@@H]21  9.8 ± 0.6
[OH+]=C=C([S-])C1CCC1  49.6 ± 0.6

CC(C)/C=N\C#CC(N)SN  0.0
CC1(C)CN1C#CC(N)SN  15.3 ± 0.8
C[C@@H]1C=N[C@@H]([C-]2[NH2+][C@@H]2SN)C1  21.5 ± 0.8

C/C(=C\N=C=S)C(F)=C=O  0.0
C/C(=C\C#[N+][S-])C(F)=C=O  23.2 ± 0.7
CC1=C(F)C(=O)C1C1=NS1  26.9 ± 0.7
C/C(=C\C1=NS1)C(F)=C=O  34.4 ± 0.7

C[Si](C)(N)OCBr  0.0
CO[Si](C)(N)CBr  5.9 ± 0.5
[CH2-][Si](C)([NH3+])OCBr  54.0 ± 0.5

C/C=C(Br)/C(C=O)=N\C  0.0
C=N/C(C=O)=C(/Br)CC  0.4 ± 0.6
C=[N+]1[C-](/C(Br)=C/C)C1O  55.2 ± 0.6

O=CN1OCCC1F  0.0
O=CC(CCF)N=O  26.6 ± 0.6
O=CC1CCON1F  44.0 ± 0.6
O/C=C1\CCON1F  51.8 ± 0.6

COC(=O)C(=N)N  0.0
COC1(O)N=C1N  47.1 ± 0.5
COC1(O)NC1=N  56.2 ± 0.5

O=C(Cl)c1ccn[nH]1  0.0
O=C(Cl)C1=CCN=N1  31.3 ± 0.6
C=C1N=NC1C(=O)Cl  60.4 ± 0.6
O=C(Cl)C1=NN2CC12  74.4 ± 0.6
O=C(Cl)[C@@]12C[C@@H]1N=N2  75.5 ± 0.6

O=C=CC1(C=O)CS1  0.0
O=CC1(C#CO)CS1  33.1 ± 0.6
O=C=C1[C@@H](O)[C@@]12CS2  35.2 ± 0.6
O=CC1=C(C=S)C1O  41.2 ± 0.6

C=[N+]1CSC([O-])=C1N  0.0
NC1=[N+](C[S-])CC1=O  18.4 ± 0.6
NC(=C=O)N1CSC1  30.4 ± 0.6
C=[S+]C[N-]C(N)=C=O  55.9 ± 2.1